Isomers by computed energy, kJ/mol (gas phase, no zero-point energy; best shapes found; from a machine-learned potential, ±2 kJ/mol)

| isomer | energy |
|---|---|
| C=C(NCC)B(C)C | 0 |
| CC/N=C(\C)B(C)C | 6 |
| C=[B-](C)/[N+](=C/C)CC | 39 |